Isomers by computed energy, kJ/mol (gas phase, electronic energies; best shapes found; from a machine-learned potential, ±3 kJ/mol)

isomer,energy
FC(F)=CC1=NC(F)C1,0
FC(F)=CC1=CC(F)N1,48
FC(F)=C=C1CC(F)N1,81
N=CCC(F)=C=C(F)F,82
FC1CC#CC(F)(F)N1,104

isomer,energy
CC(=O)C1CCC=C1F,0
OC/C=C1/CCC=C1F,63
FC1=CCC[C@H]1[C@H]1CO1,119

isomer,energy
C=C1SCC=CC1O,0
C=C/C=C(/O)C(=C)S,44
C=CCSC(=C)C=O,44
CC1=[S+][CH-]C=CC1O,66
C=C[C@H]1CC(=S)[C@@H]1O,72
CC1=[S+]CC=CC1[O-],198
O[C@H]1[C@H]2[C@@H]3CS[C@@]21C3,219
O[C@H]1[C@@H]2[C@H]3CS[C@]21C3,226

isomer,energy
FC(F)C1CCC=C1C(F)(F)F,0
F[C@H]1C(C(F)(F)F)=CCC[C@H]1F,17
F[C@H]1CC[C@H]2[C@@H](F)[C@@]12C(F)(F)F,68
FC(F)[C@H]1CC[C@@H]2C(F)(F)[C@]12F,125
FC(F)[C@]12CC[C@H]1[C@H]2C(F)(F)F,130

isomer,energy
CO/C(Cl)=C1\NC1C=C=O,0
COC(Cl)=C=CNC=C=O,11
C#COC(Cl)(OC)C1=CN1,291

isomer,energy
FC(F)(F)[C@]12CCC[C@H]1S2,0
FC(F)(F)C1=CCC(S)C1,22
FC(F)(F)C1=CCCC1S,24
CC/C=C(\C=S)C(F)(F)F,92
FC(F)(F)/C=C/C/C=C\S,96
FC(F)(F)/C=C/CCC=S,97
FC1(F)[C@H]2CC[C@@H](S)[C@]21F,148